Isomers, calculated energies in kcal/mol (electronic energies, gas phase; best shapes found; ±0.6 kcal/mol)

| isomer | energy |
|---|---|
| C=CC(Cl)=C=CCl | 0 |
| C/C=C(\Cl)C#CCl | 4 |
| CC=C=C=C(Cl)Cl | 9 |

| isomer | energy |
|---|---|
| C/N=C1/C=NCC1 | 0 |
| C/C=N/C=C=NC | 27 |
| C/N=C1/[CH-][NH+]=CC1 | 29 |
| C=CNC=C=NC | 35 |

| isomer | energy |
|---|---|
| COCN1CCC=N1 | 0 |
| C1CN2COCN2C1 | 4 |
| COC[NH+]1CC=C[N-]1 | 39 |
| COCN1CC[C]N1 | 39 |

| isomer | energy |
|---|---|
| CO/C=C1\SC1=C=N | 0 |
| COC#CSC#CN | 20 |
| COC#CS[C]C=N | 43 |

| isomer | energy |
|---|---|
| COCC(=S)CC#N | 0 |
| C=C/N=C1/SC1OC | 25 |
| C=C=NC(=S)COC | 25 |
| C#C/N=C(\S)COC | 34 |

| isomer | energy |
|---|---|
| O=CCC1CCBN1 | 0 |
| C[C@@H]1NBC[C@@H]1C=O | 1 |
| O[C@H]1C[C@@H]2NBC[C@H]12 | 13 |
| C[C@H](O)[C@@H]1C=NBC1 | 26 |
| B=N[C@H]1C[C@H](O)[C@H]1C | 36 |
| OC1CC=[BH-][NH+]=CC1 | 41 |